Computed reactions, easiest found (electronic energies, gas phase; products apart)

CC(S)N1N(C)CC1(C)C

| product | barrier (kcal/mol) | reaction energy (kcal/mol) | kind |
|---|---|---|---|
| C=NC.CC(C)=NC(C)S | 47 ± 2 | -7 ± 1 | retro-[2+2] cycloaddition |
| C=NCC(C)(C)NC(C)S | 70 ± 1 | -22 ± 1 |  |
| CC=S.CN1CC(C)(C)N1 | 74 ± 1 | 22 ± 1 |  |